Calculated start, saddle point and product (gas phase, no zero-point energy; machine-learned potential, ±0.7 kcal/mol)

C=C/C=C/c1ccc(C#N)cc1.[N-]=[N+]=[N-] → C=C/C=C/[C@@]12C=CC(C#N)=C[C@@H]1[N-]N=N2 ([3+2] cycloaddition)

24
reactant, positions in Å
C 0.79 0.41 -0.00
C 0.94 1.72 0.27
C 2.18 2.41 -0.03
C 2.36 3.72 0.19
C -0.44 -0.37 0.19
C -1.50 0.06 1.00
C -2.66 -0.69 1.11
C -2.77 -1.90 0.42
C -3.97 -2.67 0.55
N -4.95 -3.28 0.66
C -1.71 -2.35 -0.37
C -0.56 -1.59 -0.49
H 1.62 -0.11 -0.46
H 0.13 2.30 0.69
H 2.96 1.80 -0.47
H 3.29 4.20 -0.06
H 1.58 4.34 0.62
H -1.41 0.99 1.55
H -3.47 -0.35 1.73
H -1.80 -3.29 -0.89
H 0.27 -1.93 -1.11
N 3.75 -0.33 -1.56
N 3.01 -1.20 -1.86
N 2.24 -2.06 -2.14

24
transition state, 38.3 kcal/mol above the reactant
C 0.87 0.70 -0.60
C 0.78 1.99 -0.23
C 1.50 3.05 -0.91
C 1.45 4.35 -0.59
C 0.25 -0.46 0.03
C -0.56 -0.28 1.21
C -1.58 -1.10 1.53
C -1.97 -2.14 0.61
C -3.12 -2.95 0.90
N -4.05 -3.58 1.16
C -1.29 -2.34 -0.55
C -0.06 -1.60 -0.86
H 1.50 0.47 -1.45
H 0.15 2.28 0.61
H 2.12 2.73 -1.74
H 2.02 5.09 -1.15
H 0.84 4.70 0.23
H -0.29 0.53 1.88
H -2.14 -0.98 2.45
H -1.62 -3.09 -1.25
H 0.03 -1.38 -1.92
N 1.91 -1.19 0.79
N 1.93 -2.21 0.14
N 1.18 -2.74 -0.71

24
product, +32.5 kcal/mol relative to the reactant
C 1.10 0.62 -0.50
C 0.70 1.88 -0.30
C 1.27 3.00 -1.03
C 0.91 4.28 -0.87
C 0.62 -0.61 0.21
C -0.28 -0.32 1.36
C -1.42 -0.98 1.60
C -1.88 -2.01 0.67
C -3.10 -2.70 0.96
N -4.10 -3.23 1.22
C -1.17 -2.32 -0.44
C 0.11 -1.66 -0.79
H 1.88 0.41 -1.23
H -0.07 2.11 0.42
H 2.04 2.76 -1.75
H 1.38 5.07 -1.44
H 0.15 4.56 -0.16
H 0.07 0.42 2.07
H -2.01 -0.79 2.48
H -1.53 -3.09 -1.11
H 0.01 -1.24 -1.80
N 1.89 -1.28 0.76
N 2.07 -2.35 0.06
N 1.22 -2.69 -0.84

Changing bonds at start, saddle and product (Å; atoms numbered as listed): C5–N22 4.54, 1.96, 1.53; C12–N24 3.29, 1.69, 1.52


CC(C)/C=C/C=C\C1CO1 → CC(C)/C=C/C/C=C\C=O

24
reactant, positions in Å
C 1.28 -1.19 2.39
C 1.35 -0.38 1.31
C 0.27 0.04 0.44
C 0.49 0.81 -0.64
C 0.11 -1.89 2.94
C -0.68 -2.85 2.15
O -1.20 -1.56 2.48
C -0.57 1.26 -1.60
C -0.40 0.57 -2.95
C -0.52 2.78 -1.77
H 2.20 -1.39 2.92
H 2.33 0.01 1.06
H -0.74 -0.27 0.68
H 1.51 1.12 -0.87
H 0.15 -2.07 4.01
H -0.43 -2.98 1.11
H -1.17 -3.68 2.64
H -1.54 0.98 -1.18
H -0.48 -0.51 -2.85
H 0.57 0.80 -3.38
H -1.16 0.91 -3.65
H -1.29 3.12 -2.46
H -0.67 3.29 -0.82
H 0.45 3.08 -2.17

24
transition state, 49.7 kcal/mol above the reactant
C 1.20 -0.90 2.65
C 1.28 -0.72 1.21
C 0.26 -0.08 0.45
C 0.47 0.46 -0.77
C 0.21 -1.66 3.15
C -0.59 -2.44 2.15
O -1.83 -2.05 1.98
C -0.58 1.13 -1.59
C -0.59 0.57 -3.01
C -0.34 2.64 -1.62
H 1.95 -0.44 3.27
H 2.26 -0.76 0.74
H -0.73 -0.04 0.89
H 1.48 0.43 -1.19
H -0.02 -1.73 4.21
H 0.03 -2.18 1.19
H -0.44 -3.53 2.25
H -1.55 0.94 -1.13
H -0.78 -0.51 -3.01
H 0.37 0.75 -3.50
H -1.36 1.05 -3.61
H -1.10 3.14 -2.23
H -0.37 3.06 -0.62
H 0.64 2.87 -2.05

24
product, -19.5 kcal/mol relative to the reactant
C 0.98 -1.25 2.17
C 0.92 -1.50 0.69
C -0.00 -0.52 0.03
C 0.40 0.41 -0.85
C 0.18 -1.78 3.10
C -0.91 -2.74 2.85
O -1.37 -3.00 1.76
C -0.50 1.41 -1.51
C -0.52 1.21 -3.02
C -0.06 2.83 -1.17
H 1.74 -0.55 2.50
H 1.92 -1.40 0.27
H -1.04 -0.58 0.31
H 1.45 0.46 -1.12
H 0.33 -1.52 4.14
H 0.56 -2.52 0.50
H -1.30 -3.25 3.74
H -1.52 1.26 -1.13
H -0.85 0.20 -3.28
H 0.48 1.35 -3.44
H -1.18 1.92 -3.50
H -0.69 3.56 -1.67
H -0.10 3.01 -0.09
H 0.97 3.00 -1.50

Bond lengths, start to saddle to product (Å; atoms in order): C5–O7 1.43, 2.38, 2.39; C6–H16 1.08, 1.17, 2.78; C2–H16 3.16, 1.93, 1.09


C=COC=C(C)C → C=C(C)[C@H]1O[C@H]1C

17
reactant, positions in Å
C 0.16 -2.83 2.11
C 0.66 -1.74 1.53
O -0.03 -1.06 0.58
C 0.59 0.04 0.04
C -0.07 0.90 -0.75
C -1.52 0.75 -1.07
C 0.66 2.07 -1.34
H -0.81 -3.21 1.85
H 0.75 -3.34 2.86
H 1.63 -1.34 1.77
H 1.64 0.15 0.28
H -1.97 -0.09 -0.54
H -2.06 1.66 -0.81
H -1.66 0.59 -2.15
H 0.61 2.04 -2.43
H 0.19 3.00 -1.02
H 1.70 2.09 -1.04

17
transition state, 48.0 kcal/mol above the reactant
C -0.35 -1.87 0.82
C 0.54 -0.97 1.42
O 0.02 0.20 1.99
C 0.62 0.73 0.84
C -0.04 0.86 -0.37
C -1.27 0.20 -0.57
C 0.75 1.37 -1.54
H -1.33 -1.95 1.27
H 0.08 -2.80 0.46
H 1.57 -1.19 1.64
H 1.59 1.18 1.01
H -0.84 -1.06 -0.23
H -2.00 0.24 0.23
H -1.70 0.23 -1.56
H 0.84 0.60 -2.30
H 0.25 2.23 -2.00
H 1.75 1.68 -1.25

17
product, +2.5 kcal/mol relative to the reactant
C -0.27 -2.01 0.61
C 0.51 -0.94 1.29
O -0.24 0.10 1.93
C 0.57 0.45 0.81
C -0.10 0.92 -0.42
C -1.42 1.15 -0.45
C 0.80 1.12 -1.60
H -0.76 -2.65 1.35
H 0.39 -2.63 0.01
H 1.35 -1.28 1.89
H 1.46 1.02 1.08
H -1.04 -1.58 -0.03
H -2.02 0.99 0.43
H -1.90 1.50 -1.36
H 1.29 0.19 -1.88
H 0.25 1.50 -2.46
H 1.60 1.84 -1.36

Changing bonds at start, saddle and product (Å; atoms numbered as listed): C6–H12 1.09, 1.37, 2.79; C1–H12 4.37, 1.41, 1.09; C2–C4 2.33, 1.80, 1.47